Calculated relative energies of isomers, eV (electronic energies, gas phase; best shapes found; machine-learned potential, ±0.03 eV)

C=CCN/C=C\[N+](=O)[O-]  0.00
C=CC/N=C/C=[N+](/[O-])O  0.48
C=CCNC=C=[N+]([O-])O  2.01

---

C[C@@H]1OC[C@](N)(F)[C@@H]1C  0.00
C/C=C/C(N)(F)COC  0.87
C/C=C/C(N)(CF)OC  1.10
CC[C@@H]1N[C@@]1(F)COC  1.56
C/C=[C-]/C([NH3+])(F)COC  3.93

---

C[C@@H]1[C@H](C=O)N=C[C@@H]1C1CC1  0.00
N=CC(C/C=C/C=O)C1CC1  0.53
C=CC/C=C/NC(C=C)C=O  0.72
C=CC(C=O)N/C=C/C1CC1  1.01
C=CC(=C/[O-])/[NH+]=C\CC1CC1  1.24

---

C=C(/C=C(\Br)C=O)C(C)S  0.00
C[C@H]1SCC1=C=C[C@@H](O)Br  0.82
C=C(C#C[C@@H](O)Br)[C@@H](C)S  1.00
CC(S)C(=C=C=CO)CBr  1.17

---

CC#CC(N)C(C)=O  0.00
CC#CC(=N)C(C)O  0.09
C=CC(N)(O)C#CC  0.59
C=C=C=C(N)C(C)O  0.69
CC#C[C@@]1(N)O[C@@H]1C  0.86

---

CS[C@@H]1C=N[C@@H](B(O)O)[C@@H]1C  0.00
CSC(C=N)C/C=C/B(O)O  0.73
CSC(C=N)C/C=C\B(O)O  0.74
C=C[C@@H]1N[C@@H](CSC)OB1O  0.92
CS/C=C/NC1CCOB1O  0.94
C=CC(N/C=C/SC)B(O)O  1.01